Lowest calculated barriers found (gas phase, electronic energies; relative to separate molecules; machine-learned potential)

reaction, reaction energy, barrier (kcal/mol)
C=[N+](C)[O-].CC(C)C1CO1 -> CC(C)[C@H]1O[C@@H]1CN(C)O | -23 ± 1 | 42 ± 1
C=[N+](C)[O-].CC(C)C1CO1 -> C[C@H](CCN(C)O)[C@@H]1CO1 | -20 ± 1 | 48 ± 1
C=[N+](C)[O-].CC(C)C1CO1 -> CC(C)C1CON(C)CO1 | -38 ± 1 | 49 ± 1
C=[N+](C)[O-].c1cc(C2CO2)ccn1 -> CN(O)Cc1cc(C2CO2)ccn1 | -24 ± 1 | 37 ± 1
C=[N+](C)[O-].c1cc(C2CO2)ccn1 -> CN1COC(c2ccncc2)CO1 | -39 ± 1 | 48 ± 1
C=[N+](C)[O-].c1cc(C2CO2)ccn1 -> C=C(OCN(C)O)c1ccncc1 | -30 ± 1 | 52 ± 2